Easiest calculated reactions found for c1ccncc1, by partner (gas phase, electronic energies; reactants and products apart; ±0.6 kcal/mol)

ozone: C1=C[C@@H]2OOO[C@@H]2N=C1, barrier 13 kcal/mol, ΔE -24 kcal/mol
borane: Bc1cccnc1.[H][H], barrier 14 kcal/mol, ΔE -4 kcal/mol
phosphaethene: C1=C[C@@H]2CP[C@H]1C=N2, barrier 15 kcal/mol, ΔE -14 kcal/mol
performic acid: C1=C[C@@H]2O[C@@H]2N=C1.O=CO, barrier 29 kcal/mol, ΔE -22 kcal/mol
isoprene: C=C[C@@]1(C)C[C@@H]2C=C[C@H]1C=N2, barrier 33 kcal/mol, ΔE 1 kcal/mol
hydrazoic acid: C1=C[C@@H]2N=NN[C@@H]2N=C1, barrier 33 kcal/mol, ΔE 4 kcal/mol
hydroxyborane: OBC1C=NC=CC1, barrier 36 kcal/mol, ΔE -1 kcal/mol